Loss of ethane, calculated reaction energy and barrier (gas phase, no zero-point energy; products apart; closed-shell steps only; machine-learned potential, ±0.6 kcal/mol)

reaction energy, barrier in kcal/mol
- CCC(N)C#CCOC → CC.COCC#CC=N: 20, 108
- CCC(C)(CC)N=N → CC.CCC(C)=[N+]=[N-]: 19, 71
- CCCNC(=O)C(=S)Br → C=NC(=O)C(=S)Br.CC: 37, 100
- CC[Si](C)(F)/C=C(/C)N → C=C(N)/C=[Si](/C)F.CC: 58, 93
- CC[Si](C)(F)/C=C(/C)N → CC.CC(=N)/C=[Si](/C)F: 51, 63
- C=C(O)/C(=C/N)CC → CC.N=CC1=C(O)C1: 60, 101